Isomers, calculated energies in kcal/mol (gas phase, electronic energies; best shapes found)

isomer,energy
CCC#C/C(O)=C/S,0.0
OC(=C=C1CC1)CS,24.8 ± 0.6
CCC=C=C([O-])C=[SH+],33.0 ± 2.1

---

isomer,energy
CC(S)CCC=C=O,0.0
C#COCCC(C)S,38.6 ± 0.6
CC1CCO[C]CS1,46.6 ± 0.6
SC1CC[C]OCC1,47.3 ± 0.6

---

isomer,energy
CC1CC(=O)SC1=O,0.0
O=C1C[C@@H]2C[C@]2(O)S1,28.3 ± 0.6
O[C@@]12C[C@@H]1CC(=S)O2,40.9 ± 0.6
O=C(S)CC1CC1=O,50.8 ± 0.6
O=C1CC1CC(O)=S,52.6 ± 0.6

---

isomer,energy
COC(CC=O)(CC=O)OC,0.0
COC(CC=O)(OC)C1CO1,22.4 ± 0.4
COC(/C=C/O)(OC)C1CO1,32.2 ± 0.4
COC1(CC=O)[C-](CO)[O+]1C,81.7 ± 0.4

---

isomer,energy
C[C@H]1CC[C@H](F)C(=O)C1,0.0
C=C1C[C@@H](F)C[C@H](C)O1,15.0 ± 0.6
C=C1O[C@@H](C)CC[C@@H]1F,17.1 ± 0.6
C=CC(F)CCC(C)=O,17.2 ± 0.6
C/C=C\CC(F)C(C)=O,19.0 ± 0.6
C=CCCC(F)C(C)=O,20.0 ± 0.6
C=C(O)C(F)C/C=C\C,30.2 ± 0.6
C=CCCC(F)C(=C)O,32.2 ± 0.6
C#C[C@@H](F)CC[C@H](C)O,47.7 ± 0.6
C=C=C(F)CCC(C)O,47.7 ± 0.6

---

isomer,energy
CC1(O)CCCC1=N,0.0
CC1=CCCC1(N)O,2.1 ± 0.6
CC1(O)CCC=C1N,2.1 ± 0.6
C=C1CCCC1(N)O,5.7 ± 0.6
C[C@@]12CCC[C@]1(N)O2,9.4 ± 0.6
CC(=O)C1(N)CCC1,15.7 ± 0.6
CCCC1(C)OC1=N,28.1 ± 0.6
C[C@@]1(O)[C@@H]2CC[C@@]21N,36.9 ± 0.6